Calculated reactions, lowest barriers found (gas phase, electronic energies; relative to separate molecules; products apart, ions in contact; closed-shell steps only)

{"reactant": "CP(C)CF", "reactions_kj_mol": [{"product": "C=P(C)(C)F", "reaction_energy": -52, "barrier": 251, "error": 2, "type": "[1,2] shift of a group"}, {"product": "C=PC.CF", "reaction_energy": 125, "barrier": 411, "error": 2, "type": "loss of fluoromethane"}]}

{"reactant": "CCC(O)C(F)(F)C(C)C", "reactions_kj_mol": [{"product": "CCC(O)C(F)=C(C)C.F", "reaction_energy": 93, "barrier": 261, "error": 3, "type": "loss of hydrogen fluoride"}, {"product": "C/C=C/C(F)(F)C(C)C.O", "reaction_energy": 57, "barrier": 322, "error": 3, "type": "loss of water"}, {"product": "C/C=C\\C(F)(F)C(C)C.O", "reaction_energy": 66, "barrier": 324, "error": 3, "type": "loss of water"}, {"product": "CC.CC(C)C(F)(F)C=O", "reaction_energy": 85, "barrier": 391, "error": 3, "type": "loss of ethane"}]}

{"reactant": "Nc1ccc(CF)cc1.O=[O+][O-]", "reactions_kj_mol": [{"product": "N[C@]12C=CC(CF)=C[C@H]1OOO2", "reaction_energy": -103, "barrier": 33, "error": 4, "type": "[3+2] cycloaddition"}, {"product": "NC1=C[C@H]2OOO[C@@]2(CF)C=C1", "reaction_energy": -108, "barrier": 33, "error": 4, "type": "cycloaddition"}, {"product": "NC1=CC=C(CF)[C@H]2OOO[C@@H]12", "reaction_energy": -110, "barrier": 49, "error": 4, "type": "[3+2] cycloaddition"}, {"product": "[NH2+]=C1C=CC(=CF)C=C1.[O-]OO", "reaction_energy": 17, "barrier": 83, "error": 9, "type": "hydrogen transfer between molecules"}]}

{"reactant": "CCCC(=O)OC(C)=O.O=[O+][O-]", "reactions_kj_mol": [{"product": "CC(=O)OC(=O)CC(C)OOO", "reaction_energy": -199, "barrier": 106, "error": 9, "type": "addition"}, {"product": "CCCC(=O)OC(=O)COOO", "reaction_energy": -158, "barrier": 128, "error": 9, "type": "addition"}]}

{"reactant": "CC[C@H](C)[C@@H](O)N(C)CC", "reactions_kj_mol": [{"product": "CCC(C)C=O.CCNC", "reaction_energy": 51, "barrier": 159, "error": 3}]}

{"reactant": "CC1=C(C)C2(CCC1=O)CO2", "reactions_kj_mol": [{"product": "CC1=C(C)C(CO)=CCC1=O", "reaction_energy": -48, "barrier": 242, "error": 2}, {"product": "C=C1C(=O)CCC(CO)=C1C", "reaction_energy": -27, "barrier": 310, "error": 2}]}